Computed reactions and their energies (gas phase, no zero-point energy; relative to the pair in contact; products in contact; from a machine-learned potential, ±0.5 kcal/mol)

reaction, reaction energy (kcal/mol)
C=[O+]C.SCCl>>C=O.C=[SH+].CCl  6.5